Loss of methylamine, calculated (gas phase, electronic energies; products apart; closed-shell steps only; from a machine-learned potential, ±2 kJ/mol)

reaction energy, barrier in kJ/mol
- C/N=C(\Cl)C(O)NC → C/N=C(\Cl)C=O.CN: 66, 154
- CNC(N)(OC)OC → CN.CNC(=O)OC: -59, 318
- CN(C)/C(=C/N)CN → CN.CN(C)[C]C=N: 210, 374
- NCC[C@@H](O)[C@H](O)CN → CN.NCCC(O)C=O: 77, 398
- NC[C@@H](O)[C@H](O)CC=O → CN.O=CCC(O)C=O: 83, 399
- C[C@@H](O)[C@@H](O)CN → CC(O)C=O.CN: 81, 431